Lowest calculated barriers found (gas phase, electronic energies; closed-shell steps only; machine-learned potential)

NC([SiH3])=C=S

| product | barrier (kcal/mol) | reaction energy (kcal/mol) |
|---|---|---|
| N=C([SiH3])C=S | 58.9 ± 2.0 | -3.6 ± 0.3 |
| [SiH3]NC=C=S | 73.2 ± 2.0 | -6.7 ± 0.3 |
| [SiH3]C1=C(S)N1 | 77.0 ± 0.4 | +42.3 ± 0.3 |